Lowest calculated barriers found (gas phase, electronic energies; products apart; from a machine-learned potential, ±0.6 kcal/mol)

reactant: C[SiH](C)C(=O)C(O)CS
product: C=S.C[SiH](C)/C(O)=C/O
barrier: 41 kcal/mol
reaction energy: 34 kcal/mol

reactant: C[SiH](C)C(=O)C(O)CS
product: C[SiH](C)[C@@]1(O)SC[C@@H]1O
barrier: 48 kcal/mol
reaction energy: 5 kcal/mol

reactant: C[SiH](C)C(=O)C(O)CS
product: C[SiH2]C.O=C1SCC1O
barrier: 60 kcal/mol
reaction energy: 16 kcal/mol

reactant: C[SiH](C)C(=O)C(O)CS
product: C[SiH](C)C=O.O/C=C/S
barrier: 67 kcal/mol
reaction energy: 33 kcal/mol

reactant: C[SiH](C)C(=O)C(O)CS
product: C[SiH](C)C(=O)/C=C/S.O
barrier: 68 kcal/mol
reaction energy: 13 kcal/mol

reactant: C[SiH](C)C(=O)C(O)CS
product: C[Si](C)=C(O)C(O)CS
barrier: 71 kcal/mol
reaction energy: 33 kcal/mol

reactant: C[SiH](C)C(=O)C(O)CS
product: C[SiH](C)[C@@H]1OSC[C@H]1O
barrier: 92 kcal/mol
reaction energy: 13 kcal/mol

reactant: C[SiH](C)C(=O)C(O)CS
product: CS.C[SiH](C)C(=O)C=O
barrier: 101 kcal/mol
reaction energy: 22 kcal/mol

reactant: C[SiH](C)C(=O)C(O)CS
product: C[SiH](C)C=O.O=CCS
barrier: 106 kcal/mol
reaction energy: 26 kcal/mol